Calculated reaction path (gas phase, electronic energies; machine-learned potential, ±0.6 kcal/mol)

CB1BCCC(Cl)O1 → CB1OC1CCBCl

Reactant (Å):
C -1.7 1.2 -1.6
B -0.6 0.8 -0.6
B 0.9 0.1 -0.8
C 1.2 -1.2 -0.0
C 0.4 -1.2 1.3
C -0.0 0.2 1.7
Cl 1.5 1.3 1.6
O -1.0 0.7 0.8
H -2.7 1.3 -1.1
H -1.8 0.6 -2.4
H -1.4 2.2 -2.0
H 1.8 0.6 -1.6
H 0.8 -2.0 -0.7
H 2.2 -1.4 0.1
H -0.5 -1.8 1.2
H 1.0 -1.6 2.1
H -0.4 0.3 2.7

Transition state (Å), 32.1 kcal/mol above it:
C -1.5 1.4 -1.5
B -0.7 0.7 -0.4
B 1.0 0.3 -0.4
C 1.0 -1.3 -0.0
C 0.4 -1.3 1.4
C -0.5 -0.1 1.5
Cl 1.9 1.3 1.0
O -1.5 0.2 0.7
H -2.5 1.7 -1.2
H -1.5 0.8 -2.3
H -0.9 2.3 -1.8
H 1.5 0.7 -1.5
H 0.5 -1.8 -0.7
H 2.0 -1.7 0.0
H -0.3 -2.1 1.5
H 1.1 -1.3 2.2
H -0.4 0.5 2.4

Product (Å), at -10.2 kcal/mol:
C -1.4 1.7 -1.0
B -1.3 0.6 0.1
B 1.8 -0.1 -0.7
C 1.0 -1.3 -0.1
C 0.3 -1.1 1.3
C -0.8 -0.1 1.3
Cl 2.3 1.3 0.2
O -2.0 -0.5 0.4
H -2.4 1.9 -1.3
H -0.8 1.4 -1.9
H -0.9 2.7 -0.7
H 2.1 -0.1 -1.9
H 0.2 -1.6 -0.8
H 1.7 -2.1 -0.0
H 0.0 -2.0 1.7
H 1.1 -0.6 2.0
H -1.2 0.1 2.3

Bond lengths, start to saddle to product (Å; atoms in order): B2–B3 1.71, 1.75, 3.29; C6–Cl7 1.82, 2.81, 3.57; B2–C6 2.36, 2.01, 1.52; B3–Cl7 2.72, 1.93, 1.75